Isomers, calculated energies in kcal/mol (gas phase, no zero-point energy; best shapes found; machine-learned potential, ±0.6 kcal/mol)

O=C(O)CCC(=O)c1ccc(Cl)cc1  0.0
O=C1CCC(O)(c2ccc(Cl)cc2)O1  1.4
O=C1CCC(=O)[C@@H]2C=CC(Cl)=C[C@H]2O1  37.4
O=C1CC=C(O)OC12C=CC(Cl)=CC2  52.5
O=C1CC[C@@]2(O)O[C@@H]3C=C(Cl)[C@H]2C=C13  75.2

---

CC1=C(Cl)C(S)(CO)OC1  0.0
CC(CO)/C(Cl)=C(/S)C=O  1.2
C/C(CO)=C(\Cl)C(=S)CO  10.4
C=C(C)/C(Cl)=C(/CO)SO  19.8
C[C@@]1([C@@H](Cl)C(=S)CO)CO1  22.6

---

CC(C)=[O+]C(C)CCl  0.0
CC(C)(C)/[O+]=C/CCl  14.1
CC(C)C/[O+]=C/CCl  22.9
CC(C)(C)[OH+]/C=C/Cl  30.2
CC(C)(C)OC[CH+]Cl  53.3

---

COC(Br)=C=C=C=O  0.0
COC#CC(Br)=C=O  0.7
O=CC(Br)=C=C1CO1  1.0
C=[O+]/[C-]=C/C(Br)=C=O  42.9

---

S=C/C(Br)=C\C1N=CN1  0.0
C=NC(C=N)C(Br)=C=S  0.0
S=C/C(Br)=C\N1C=NC1  0.7
SC1=C(Br)[C@@H]2[C@@H]3N[C@H]1N23  3.5
S=C=C=CN1CNC1Br  8.4
[S-]C1=C(Br)C2C3N2C[NH+]13  26.2
S=C=C(Br)[C@@H]1[C@@H]2NCN12  28.2

---

CC1(C)C(=O)SC1O  0.0
CC(C)(C=O)C(=O)S  3.2
CC(C)=COC(=O)S  4.0
CC(C)(C=O)C(O)=S  4.4

---

O=C=N[C@H]1C[C@H](F)O1  0.0
O=C1N[C@@H]2O[C@@H](F)[C@H]12  10.2
N=COC(F)C=C=O  12.8
O=C1N=C[C@@H]1[C@@H](O)F  12.8

---

C=C(CC)c1cccc(CCl)c1  0.0
C=CC(C)c1cccc(CCl)c1  3.2
ClCc1cccc(C2CCC2)c1  6.8

---

CC(C)(F)C1C(=N)SC1=O  0.0
CC(C)(F)C1=C(N)SC1=O  1.0
CC(C)(F)C(=C=O)C(N)=S  1.2
C[C@@]1(F)CC(=O)[C@H]1C(N)=S  4.0
CC(C)(F)C(=C=O)C(=N)S  15.4
CC(C)(F)/C(C=O)=C1/NS1  41.7

---

CSC(=O)CCC(=O)O  0.0
CS(=O)C(=O)CCC=O  47.6
CS(=O)C(=O)C/C=C\O  51.2
CS(=O)C1(O)CC=CO1  52.2
CS(=O)C1=CCC(O)O1  56.3